Easiest reactions found, calculated (electronic energies, gas phase; products apart; machine-learned potential)

O=C(CCl)OC1CNC1
→ C1=CNC1.O=C(O)CCl: activation energy 228 ± 3 kJ/mol, ΔE +83 ± 3 kJ/mol
→ C=COC(=O)CCl.C=N: activation energy 264 ± 9 kJ/mol, ΔE +73 ± 3 kJ/mol  (retro-[2+2] cycloaddition)
→ OC1(CCl)OC2CN1C2: activation energy 294 ± 3 kJ/mol, ΔE +72 ± 3 kJ/mol
→ O/C(=C/Cl)OC1CNC1: activation energy 295 ± 3 kJ/mol, ΔE +112 ± 3 kJ/mol  ([1,3] hydrogen shift)
→ O=C(CCl)O[C-]1C[NH2+]C1: activation energy 317 ± 3 kJ/mol, ΔE +260 ± 3 kJ/mol  (hydrogen shift)
→ O=C=CCl.OC1CNC1: activation energy 323 ± 3 kJ/mol, ΔE +189 ± 3 kJ/mol